[1,5] hydrogen shift, calculated (gas phase, electronic energies; closed-shell steps only; from a machine-learned potential)

(reaction energy, barrier; kcal/mol)
C=C/C(N=N)=C(/C)N=S → C=C/C(=N/N)C(=C)N=S: 0 ± 2, 27 ± 2
C=C/C=C(\NO)C(=C)C → C=C(C)C(/C=C\C)=N\O: -10 ± 1, 26 ± 1
CC#CC1=CC(Br)(Br)OC=N1 → C=C=C=C1CC(Br)(Br)OC=N1: 11 ± 1, 73 ± 1
NC(=C=NO)C1=C(O)CC1 → NC(/C=N/O)=C1\CCC1=O: -37 ± 1, 6 ± 1
C=C=C(C#CCC)C(O)(F)F → C#CC(=C=CCC)C(O)(F)F: 2 ± 1, 68 ± 1
CC1=NCNN=C1Cl → CC1=C(Cl)N=NCN1: 8 ± 1, 55 ± 1
CCC/C(F)=C(\N=O)C(C)=S → CC/C=C(F)\C(=N/O)C(C)=S: -13 ± 1, 18 ± 1